Lowest calculated barriers found (gas phase, electronic energies; relative to separate molecules; products apart, ions in contact; closed-shell steps only; machine-learned potential)

C=CC(Cl)OC(C)=N

| product | barrier (kcal/mol) | reaction energy (kcal/mol) |
|---|---|---|
| C=CC=O.CC#N.Cl | 35.7 ± 0.6 | 15.4 ± 0.6 |
| CC(=O)NC/C=C/Cl | 44.5 ± 0.6 | -14.8 ± 0.6 |
| CC1=N[C@@H](C)[C@H](Cl)O1 | 56.4 ± 0.6 | -20.1 ± 0.6 |
| C=C=COC(C)=N.Cl | 57.8 ± 0.6 | 32.9 ± 0.6 |
| C=C1N[C@@H](C)[C@@H](Cl)O1 | 59.0 ± 0.6 | -4.0 ± 0.6 |

C=C/C=C\P

| product | barrier (kcal/mol) | reaction energy (kcal/mol) |
|---|---|---|
| C/C=C\C=P | 25.9 ± 0.3 | -4.0 ± 0.3 |
| C1=CCPC1 | 46.8 ± 0.3 | -21.2 ± 0.4 |

C=C(C)OC=N.COC(C)(O)S

| product | barrier (kcal/mol) | reaction energy (kcal/mol) |
|---|---|---|
| CC[C@@](C)(OC=N)O[C@](C)(O)S | 81.4 ± 0.9 | -28.4 ± 0.8 |

CC(C)(C)CC#[NH+]

| product | barrier (kcal/mol) | reaction energy (kcal/mol) |
|---|---|---|
| C.CC(C)=CC#[NH+] | 70.5 ± 0.5 | 12.6 ± 0.5 |
| CC1(C)CC(=[NH2+])C1 | 82.1 ± 0.5 | -11.2 ± 0.5 |
| CC(C)(C)C=C=[NH2+] | 87.6 ± 0.5 | 10.5 ± 0.5 |

CCCOCN(C)S

| product | barrier (kcal/mol) | reaction energy (kcal/mol) |
|---|---|---|
| C=O.CCCN(C)S | 72.5 ± 0.6 | 15.0 ± 0.6 |
| C=CC.CN(S)CO | 76.8 ± 0.6 | 14.8 ± 0.6 |

C#CC/C=C/P

| product | barrier (kcal/mol) | reaction energy (kcal/mol) |
|---|---|---|
| C=C1CC1C=P | 40.7 ± 0.4 | 1.8 ± 0.4 |
| C#CCC1CP1 | 52.4 ± 2.0 | -3.9 ± 0.4 |
| C#CP.C=C=C | 64.3 ± 0.4 | 33.6 ± 0.4 |